Calculated start, saddle point and product (electronic energies, gas phase; from a machine-learned potential, ±0.7 kcal/mol)

CC[C@](O)(/C=N\S)[C@H](N)F → CCC(O)(C=N)/C=N\S.F (loss of hydrogen fluoride)

21
reactant, positions in Å
C 0.592 2.349 -0.505
C -0.176 1.102 -0.924
C -0.238 0.041 0.172
O -0.828 0.676 1.289
C 1.169 -0.467 0.472
N 1.603 -1.145 1.463
S 0.522 -1.699 2.662
C -1.092 -1.158 -0.272
N -0.549 -1.796 -1.413
F -2.395 -0.700 -0.493
H 0.587 3.080 -1.311
H 0.138 2.799 0.373
H 1.632 2.123 -0.269
H 0.294 0.667 -1.810
H -1.200 1.366 -1.187
H -0.694 0.148 2.084
H 1.932 -0.213 -0.258
H 1.485 -2.050 3.518
H -1.165 -1.884 0.538
H -0.588 -1.200 -2.227
H -1.035 -2.656 -1.619

21
transition state, 45 kcal/mol above the reactant
C 0.267 2.480 -0.479
C -0.363 1.136 -0.809
C -0.113 0.085 0.288
O -0.534 0.648 1.514
C 1.361 -0.295 0.327
N 1.938 -1.121 1.116
S 0.989 -1.983 2.236
C -0.999 -1.063 -0.091
N -0.595 -2.083 -0.770
F -2.504 -1.054 -1.729
H 0.092 3.171 -1.300
H -0.171 2.899 0.423
H 1.344 2.408 -0.327
H 0.029 0.730 -1.744
H -1.438 1.223 -0.954
H -0.306 0.054 2.238
H 2.022 0.208 -0.372
H 2.033 -2.442 2.931
H -2.030 -1.042 0.225
H 0.353 -2.136 -1.110
H -1.381 -2.442 -1.333

21
product, 4 kcal/mol relative to the reactant
C 0.448 2.683 -0.309
C -0.278 1.420 -0.750
C -0.107 0.254 0.224
O -0.539 0.724 1.491
C 1.347 -0.191 0.257
N 1.895 -1.062 1.015
S 0.930 -1.937 2.113
C -1.029 -0.860 -0.235
N -0.716 -1.941 -0.824
F -2.567 -3.625 -1.699
H 0.314 3.469 -1.049
H 0.061 3.032 0.644
H 1.519 2.514 -0.194
H 0.073 1.089 -1.730
H -1.346 1.622 -0.844
H -0.341 0.062 2.164
H 2.029 0.295 -0.436
H 1.969 -2.395 2.817
H -2.083 -0.667 -0.040
H 0.292 -2.044 -0.943
H -1.876 -3.058 -1.390

Bond lengths, start to saddle to product (Å; atoms in order): C8-F10 1.40, 2.22, 3.49; N9-H21 1.01, 1.03, 1.71; F10-H21 2.64, 1.83, 0.95


CC[C@H]1C[C@H](F)O[C@@]1(C)O → CC[C@@H](C[C@@H](O)F)C(C)=O

23
reactant, positions in Å
C 0.691 -2.176 -1.532
C 0.690 -1.456 -0.190
C 0.100 -0.060 -0.295
C -1.369 0.004 -0.707
C -1.735 1.406 -0.277
F -1.393 2.291 -1.293
O -0.969 1.700 0.839
C 0.070 0.729 1.013
C 1.341 1.464 1.366
O -0.311 -0.153 2.041
H 1.179 -3.147 -1.456
H -0.323 -2.341 -1.891
H 1.221 -1.594 -2.288
H 1.713 -1.383 0.187
H 0.125 -2.026 0.546
H 0.683 0.528 -1.008
H -1.953 -0.722 -0.141
H -1.544 -0.136 -1.770
H -2.783 1.592 -0.057
H 1.615 2.147 0.566
H 1.191 2.044 2.277
H 2.146 0.752 1.535
H -0.485 0.380 2.820

23
transition state, 44 kcal/mol above the reactant
C 0.641 -2.153 -1.598
C 0.740 -1.468 -0.242
C 0.147 -0.060 -0.249
C -1.349 -0.022 -0.549
C -1.803 1.360 -0.121
F -1.472 2.269 -1.104
O -1.101 1.717 1.024
C 0.307 0.571 1.121
C 1.515 1.411 1.379
O -0.270 -0.019 2.137
H 1.115 -3.131 -1.572
H -0.398 -2.296 -1.896
H 1.131 -1.562 -2.372
H 1.788 -1.411 0.059
H 0.225 -2.050 0.523
H 0.675 0.557 -0.981
H -1.865 -0.769 0.056
H -1.581 -0.196 -1.597
H -2.874 1.451 0.054
H 1.714 2.093 0.556
H 1.391 1.958 2.309
H 2.365 0.734 1.490
H -1.137 0.856 1.863

23
product, 4 kcal/mol relative to the reactant
C 0.400 -2.202 -1.500
C 0.633 -1.505 -0.167
C 0.163 -0.040 -0.151
C -1.348 0.062 -0.346
C -1.936 1.458 -0.158
F -0.946 2.387 -0.521
O -2.383 1.728 1.105
C 0.642 0.569 1.150
C 2.045 1.109 1.168
O -0.064 0.618 2.139
H 0.817 -3.208 -1.481
H -0.661 -2.291 -1.729
H 0.877 -1.656 -2.313
H 1.699 -1.539 0.070
H 0.119 -2.040 0.634
H 0.668 0.490 -0.962
H -1.864 -0.612 0.340
H -1.579 -0.272 -1.357
H -2.766 1.645 -0.836
H 2.012 2.098 0.709
H 2.401 1.202 2.189
H 2.722 0.495 0.577
H -1.750 1.348 1.730

Bond lengths, start to saddle to product (Å; atoms in order): O7-C8 1.43, 1.82, 3.24; O10-H23 0.96, 1.26, 1.88; O7-H23 2.43, 1.20, 0.97